[R]C1C(=O)NC(=O)C1CN ([1,3] hydrogen shift): computed barriers against R (gas phase, no zero-point energy; closed-shell steps only; lowest routes found; from a machine-learned potential, ±4 kJ/mol)

R = acetoxy: CC(=O)O[C@@H]1C(=O)NC(=O)[C@@H]1CN → CC(=O)O[C@@H]1C(O)=NC(=O)[C@@H]1CN

barrier, reaction energy (kJ/mol)
benzyl: 224, +67
cyanomethyl: 232, +58
carboxymethyl: 236, +71
cyano: 241, +70
acetoxy: 250, +72